Isomers by computed energy, kJ/mol (electronic energies, gas phase; best shapes found; from a machine-learned potential, ±3 kJ/mol)

isomer,energy
CC(=O)C1(F)COC(F)(F)O1,0
CC(=O)C(=O)COC(F)(F)F,27
O=CCC(=O)COC(F)(F)F,36
CC(=O)C(C=O)OC(F)(F)F,39
C=C(O)C(=O)COC(F)(F)F,63
CC1(O)O/C1=C/OC(F)(F)F,176